Easiest reactions found, calculated (gas phase, electronic energies)

CC1=CC(C)=C(O)CCC1

| product | reaction energy (kcal/mol) | barrier (kcal/mol) | kind |
|---|---|---|---|
| CC1=CCCC(O)C(C)=C1 | +5 ± 1 | 37 ± 1 | [1,5] hydrogen shift |
| CC1=CC(C)C(=O)CCC1 | -7 ± 1 | 61 ± 1 | [1,3] hydrogen shift |
| C[C@@]12CCC=C(O)[C@]1(C)C2 | +8 ± 1 | 70 ± 2 |  |
| CCC/C(C)=C\C(C)=C=O | +14 ± 1 | 89 ± 1 |  |